Easiest reactions found, calculated (gas phase, electronic energies; relative to separate molecules; ±4 kJ/mol)

reactant: C=C(C)/C=C/N.O=C1C[C@@H]2S[C@H]12
product: C=C(C)[C@H](C=N)[C@@]1(O)C[C@@H]2S[C@@H]21
barrier: 85 kJ/mol
reaction energy: -46 kJ/mol

reactant: C=C(C)/C=C/N.O=C1C[C@@H]2S[C@H]12
product: C=C(/C=C/N)C[C@]1(O)C[C@@H]2S[C@@H]21
barrier: 102 kJ/mol
reaction energy: -51 kJ/mol

reactant: C=C(C)/C=C/N.O=C1C[C@@H]2S[C@H]12
product: CC1=C[C@H](N)[C@@]2(C[C@@H]3S[C@@H]32)OC1
barrier: 143 kJ/mol
reaction energy: -71 kJ/mol

reactant: C=C(C)/C=C/N.O=C1C[C@@H]2S[C@H]12
product: C=C(C)[C@H](C=N)O[C@@H]1C[C@@H]2S[C@@H]21
barrier: 210 kJ/mol
reaction energy: 13 kJ/mol

reactant: C=C(C)/C=C/N.O=C1C[C@@H]2S[C@H]12
product: C=C(C)/C=C/NC(=O)[C@H]1S[C@H]1C
barrier: 220 kJ/mol
reaction energy: -191 kJ/mol